Computed reactions, easiest found (gas phase, electronic energies; products apart; closed-shell steps only; ±0.016 eV)

From C[SiH2]C(F)=S
1. C[SiH2]F.[C-]#[S+]; ΔE -0.19 eV   barrier 1.12 eV
2. C/[SiH]=C(\F)S; ΔE 1.21 eV   barrier 2.66 eV  ([1,3] hydrogen shift)
3. C/[SiH]=C(/F)S; ΔE 1.21 eV   barrier 2.73 eV  ([1,3] hydrogen shift)
4. C[SiH]=C=S.F; ΔE 1.55 eV   barrier 2.84 eV  (loss of hydrogen fluoride)
5. CC1(F)[SiH2]S1; ΔE -0.13 eV   barrier 3.01 eV


From CO/C=C(/C)C(C)(C)O
1. COCC1(C)OC1(C)C; ΔE 0.45 eV   barrier 3.31 eV
2. C.CO/C=C(/C)C(C)=O; ΔE 0.21 eV   barrier 3.75 eV  (loss of methane)